Computed reactions, easiest found (electronic energies, gas phase; closed-shell steps only; from a machine-learned potential)

reaction, reaction energy, barrier (kcal/mol)
N#CCC(=O)C(=O)c1cccs1 -> N#C/C=C(/[O-])C(=O)C1=[S+]C=CC1 | 66.1 ± 2.2 | 67.3 ± 2.2
N#CCC(=O)C(=O)c1cccs1 -> N#C/C=C(\O)C(=O)c1cccs1 | 0.6 ± 0.8 | 67.9 ± 0.8